Calculated relative energies of isomers, kcal/mol (gas phase, no zero-point energy; best shapes found; machine-learned potential, ±0.6 kcal/mol)

| isomer | energy |
|---|---|
| C=C(CC)/C(C)=C\N=N | 0 |
| CCC1=C(C)C(N=N)C1 | 5 |
| CCC1=C[C@H]2N(N)[C@@]12C | 37 |

| isomer | energy |
|---|---|
| C=C/C=C(\N)C(=C)/C=C/C | 0 |
| C=C/C=C(\N)C1=CC(C)C1 | 6 |
| C/C=C\C(=N)C1=CC(C)C1 | 8 |

| isomer | energy |
|---|---|
| C/P=C(/N)C=C(C)C | 0 |
| C=C(C)C(C=N)PC | 5 |
| C=C(C)[C@H]1[C@H](N)P1C | 5 |
| C=PC(N)C=C(C)C | 12 |
| C=C(C)/C=P(/C)=C\N | 38 |

| isomer | energy |
|---|---|
| C#CC(=C=O)CC(=C)C | 0 |
| C#CC(=C)C1=C(C)CO1 | 18 |
| C#CC1=C2OCC2(C)C1 | 53 |

| isomer | energy |
|---|---|
| CN1SC[C@H]2SC[C@]21C | 0 |
| C=N[C@]1(C)CS[C@@H]1CS | 2 |
| CN[C@]1(C)CS[C@@H]1C=S | 6 |
| C=C1CSC1CSNC | 15 |

| isomer | energy |
|---|---|
| CC/N=C(/CC)C(=O)O | 0 |
| CCC1C(=O)ON1CC | 38 |
| CCC(=C=O)N(O)CC | 63 |